Computed reactions, easiest found (electronic energies, gas phase; products apart; closed-shell steps only; ±2 kJ/mol)

COCC(=O)NO

| product | barrier (kJ/mol) | reaction energy (kJ/mol) | kind |
|---|---|---|---|
| COC/C(O)=N\O | 206 | 38 | [1,3] hydrogen shift |
| CO/C=C(/O)NO | 302 | 101 | [1,3] hydrogen shift |
| C=C(O)NO.C=O | 310 | 131 | loss of formaldehyde |